Computed reactions, easiest found (gas phase, electronic energies; reactants and products apart; closed-shell steps only)

**CCN(C=C=S)SC**
- CC/N=C/C(=S)SC: Ea = 30 ± 2 kcal/mol, energy change -32 ± 1 kcal/mol
- CC[N+](=C=C[S-])SC: Ea = 39 ± 1 kcal/mol, energy change 17 ± 1 kcal/mol
- C=S.CC/N=C/C=S: Ea = 41 ± 2 kcal/mol, energy change 6 ± 1 kcal/mol
- C=S.CCNC=C=S: Ea = 54 ± 1 kcal/mol, energy change 18 ± 1 kcal/mol
- C=C.CS/N=C\C=S: Ea = 60 ± 1 kcal/mol, energy change 9 ± 1 kcal/mol

---

**CC1=C(Cl)CC(O)=C1CO**
- CC1=C(CO)C(O)C=C1Cl: Ea = 38 ± 1 kcal/mol, energy change 6 ± 1 kcal/mol
- CC1=C(CO)C(O)=CC1Cl: Ea = 40 ± 1 kcal/mol, energy change -1 ± 1 kcal/mol
- CC1=C(Cl)CC(=O)C1CO: Ea = 45 ± 1 kcal/mol, energy change -11 ± 1 kcal/mol
- CC1=C(CO)C(=O)CC1Cl: Ea = 80 ± 1 kcal/mol, energy change -16 ± 1 kcal/mol
- C=O.CC1=C(Cl)CC(O)=C1: Ea = 84 ± 1 kcal/mol, energy change 20 ± 1 kcal/mol
- C/C(Cl)=C(/C)C(=C=O)CO: Ea = 85 ± 1 kcal/mol, energy change 13 ± 1 kcal/mol

---

**ClC1=C[C@@H]2ON1S[Si@H]2Cl**
- Clc1ccon1.S=[SiH]Cl: Ea = 4 ± 1 kcal/mol, energy change -13 ± 1 kcal/mol
- ClC1=NS[SiH](Cl)OC=C1: Ea = 35 ± 2 kcal/mol, energy change -69 ± 1 kcal/mol
- O=N[C@]1(Cl)C=C[Si@H](Cl)S1: Ea = 40 ± 1 kcal/mol, energy change -9 ± 1 kcal/mol

---

**COCC(=S)S.O=CC1(F)NO1**
- NCOCC(=S)S.O=CC(=O)F: Ea = 27 ± 1 kcal/mol, energy change -58 ± 1 kcal/mol
- COCC(=S)SOCC1(F)NO1: Ea = 43 ± 1 kcal/mol, energy change -4 ± 1 kcal/mol

---

**C=C(N)OC1=NNCO1**
- C=C=N.O=C1NNCO1: Ea = 28 ± 1 kcal/mol, energy change 5 ± 1 kcal/mol
- C#CN.O=C1NNCO1: Ea = 44 ± 1 kcal/mol, energy change 19 ± 1 kcal/mol

---

**CC(N)C/N=C(/F)Cl**
- CC1CN=C(F)N1.Cl: Ea = 22 ± 1 kcal/mol, energy change -5 ± 1 kcal/mol
- C=NC(F)Cl.CC=N: Ea = 58 ± 1 kcal/mol, energy change 26 ± 1 kcal/mol
- C=CN.C=NC(F)Cl: Ea = 61 ± 1 kcal/mol, energy change 29 ± 1 kcal/mol
- C/C=C/N=C(/F)Cl.N: Ea = 61 ± 1 kcal/mol, energy change 13 ± 1 kcal/mol
- Cl.NC1CN=C(F)C1: Ea = 77 ± 1 kcal/mol, energy change -2 ± 1 kcal/mol

---

**CCC[C@@H](C)[C@H](C)ON**
- C/C=C\CC.CC=O.N: Ea = 69 ± 2 kcal/mol, energy change -8 ± 1 kcal/mol

---

**C=C(Cl)/C=C/C.CC(S)(Cl)CS**
- C/C(Cl)=C\[C@@H](C)S[C@](C)(Cl)CS: Ea = 31 ± 1 kcal/mol, energy change -22 ± 1 kcal/mol
- CC/C=C(/Cl)C[C@@H](S)[C@](C)(S)Cl: Ea = 52 ± 2 kcal/mol, energy change -18 ± 1 kcal/mol